[R]C(C=C)NC=C[SiH3] ([1,3] hydrogen shift): calculated barriers for 5 substituents R (electronic energies, gas phase; closed-shell steps only; lowest routes found; machine-learned potential, ±0.7 kcal/mol)

R = chloro: C=CC(Cl)N/C=C/[SiH3] → C=CC(Cl)/N=C/C[SiH3]

barrier, reaction energy (kcal/mol)
R = isopropyl, 63, -3
R = cyclopropyl, 64, -1
R = H, 64, 0
R = 2-hydroxyethyl, 64, -3
R = chloro, 68, 0